Computed reactions and their energies (electronic energies, gas phase; reactants and products apart; closed-shell steps only; machine-learned potential)

{
  "reactant": "C1=CCSN=1.CCSC(O)=S",
  "reactions_kcal_mol": [
    {
      "product": "CCSC1(O)SC2=CCSN21",
      "reaction_energy": -53,
      "error": 2,
      "type": "[2+2] cycloaddition"
    },
    {
      "product": "CCSC1=CCSN1.O=C=S",
      "reaction_energy": -83,
      "error": 2
    }
  ]
}


{
  "reactant": "CNC(C)[BH2-][NH+](N)COCS",
  "reactions_kcal_mol": [
    {
      "product": "CNC(C)BNCOCS.N",
      "reaction_energy": -40,
      "error": 1,
      "type": "loss of ammonia"
    },
    {
      "product": "CNC(C)[BH-]1N[NH+]1COCS.[H][H]",
      "reaction_energy": 20,
      "error": 1,
      "type": "loss of hydrogen"
    }
  ]
}


{
  "reactant": "C=C(C)C/C(CCl)=C1/ONP1",
  "reactions_kcal_mol": [
    {
      "product": "C=C(C)C/C(CCl)=C(/[O-])[PH]#[NH+]",
      "reaction_energy": -11,
      "error": 1,
      "type": "ring opening"
    },
    {
      "product": "CC1(C)CC(CCl)=C2ONP21",
      "reaction_energy": -4,
      "error": 1
    },
    {
      "product": "C=C(C)CC(=C=[PH]=[NH+][O-])CCl",
      "reaction_energy": 38,
      "error": 2,
      "type": "ring opening"
    },
    {
      "product": "C=C(C)C[C@]1(CCl)[C@H]2ONP21",
      "reaction_energy": -1,
      "error": 1
    },
    {
      "product": "C=C(C)C/C(CCl)=C(/O)P=N",
      "reaction_energy": -54,
      "error": 1
    }
  ]
}


{
  "reactant": "C/C=N\\C(=S)/C=C(/C)CC",
  "reactions_kcal_mol": [
    {
      "product": "C=C/N=C(S)/C=C(/C)CC",
      "reaction_energy": 5,
      "error": 1,
      "type": "[1,5] hydrogen shift"
    }
  ]
}


{
  "reactant": "CC1=NC[OH+][BH-]1O",
  "reactions_kcal_mol": [
    {
      "product": "C/C=N/COBO",
      "reaction_energy": -26,
      "error": 1
    }
  ]
}


{
  "reactant": "B/C(O)=C\\C.BrCC1C=CS1",
  "reactions_kcal_mol": [
    {
      "product": "C=CC(=[OH+])[BH2-][C@H]1CS[C@@H]1CBr",
      "reaction_energy": -14,
      "error": 1,
      "type": "addition"
    },
    {
      "product": "B/C(=C\\C)O[C@H]1C[C@H](CBr)S1",
      "reaction_energy": -21,
      "error": 1,
      "type": "addition"
    }
  ]
}


{
  "reactant": "C[C@](N)(CO)C[C@@](C)(N)[SiH3]",
  "reactions_kcal_mol": [
    {
      "product": "C=C(CO)CC(C)(N)[SiH3].N",
      "reaction_energy": 17,
      "error": 1,
      "type": "loss of ammonia"
    },
    {
      "product": "C=C([SiH3])CC(C)(N)CO.N",
      "reaction_energy": 8,
      "error": 1,
      "type": "loss of ammonia"
    },
    {
      "product": "CC(=N)CC(C)(N)[SiH3].CO",
      "reaction_energy": 16,
      "error": 1,
      "type": "loss of methanol"
    },
    {
      "product": "C=O.C[C@@H](N)C[C@@](C)(N)[SiH3]",
      "reaction_energy": 19,
      "error": 1,
      "type": "loss of formaldehyde"
    }
  ]
}


{
  "reactant": "C#C/C(=N/O)C(=O)O",
  "reactions_kcal_mol": [
    {
      "product": "C#CC(=C=O)N=O.O",
      "reaction_energy": 41,
      "error": 1,
      "type": "loss of water"
    },
    {
      "product": "C=C=C=NO.O=C=O",
      "reaction_energy": 0,
      "error": 1,
      "type": "loss of carbon dioxide"
    },
    {
      "product": "C#CC#N.O=C(O)O",
      "reaction_energy": -38,
      "error": 1
    },
    {
      "product": "C#CC(N=O)C(=O)O",
      "reaction_energy": 16,
      "error": 1,
      "type": "[1,3] hydrogen shift"
    }
  ]
}